Loss of hydrogen chloride: 6 computed examples (electronic energies, gas phase; products apart; closed-shell steps only; machine-learned potential, ±0.6 kcal/mol)

reaction energy in kcal/mol
F[C@@]1(Br)N[C@@H]2NC[C@@H](Cl)[C@@H]21 → Cl.F[C@@]1(Br)N[C@@H]2NC=C[C@@H]21: 11.6
CC(Cl)=C=C(C)Cl → C=C(Cl)C#CC.Cl: 16.8
CC[C@@]1(NC)[C@H](Cl)N1S → CCC(/C=N\S)=N\C.Cl: -6.0
CNC(Cl)/C=C/C=O → CNC=C=CC=O.Cl: 29.1
CC#CC(Cl)(C#N)CC → CC#C/C(C#N)=C/C.Cl: 6.4
C=C(CS)C(Cl)(Cl)/C(C)=C\C → CC1=C(Cl)C(CS)=CC1C.Cl: -15.8